Partners for C=C/C=C/C(C)C: lowest computed barriers found (gas phase, electronic energies; relative to separate molecules; closed-shell steps only; machine-learned potential)

| partner | products | barrier (kJ/mol) | reaction energy (kJ/mol) |
|---|---|---|---|
| ozone | C=C[C@@H]1OOO[C@H]1C(C)C | 8 ± 2 | -228 ± 2 |
| hydrogen bromide | C/C=C\C(Br)C(C)C | 78 ± 2 | -77 ± 2 |
| hydrogen cyanide | CC(C)C1C=CCC=N1 | 113 ± 3 | -99 ± 3 |
| methyl vinyl ether | CO[C@@H]1CC=C[C@@H](C(C)C)C1 | 121 ± 2 | -159 ± 2 |
| phosphine | C/C=C\C(P)C(C)C | 144 ± 9 | -84 ± 2 |
| ammonia | C/C=C\C(N)C(C)C | 171 ± 2 | -45 ± 2 |
| ethanol | C=CC(CC(C)C)OCC | 232 ± 2 | -51 ± 2 |
| trimethylphosphine | C=CC(CC(C)C)CP(C)C | 391 ± 3 | -67 ± 3 |